Cl[SiH2]C1CO1 with 9 partners: lowest computed barriers found (gas phase, no zero-point energy; reactants and products apart; machine-learned potential, ±0.7 kcal/mol)

barrier and reaction energy in kcal/mol
hydroxyborane → Cl[BH2-][OH+][SiH2]C1CO1   15.8   -0.8
pyrrole → Cl[Si@@H]([C@@H]1C=CCN1)[C@@H]1CO1   35.4   -1.7
isoprene → C/C=C(/C)C[Si@@H](Cl)[C@@H]1CO1   30.9   -33.4
furan → Cl[Si@H]([C@@H]1C=CCO1)[C@H]1CO1   33.7   -8.8
nitrone → C=NC.O[Si@@H](Cl)[C@H]1CO1   31.4   -74.3
1-methoxybutadiene → COC/C=C\C[Si@@H](Cl)[C@@H]1CO1   27.9   -25.6
aniline → N[C@H]1C=C[C@H]([Si@@H](Cl)[C@H]2CO2)C=C1   42.2   6.1
ethanol → CCO[Si@@H](Cl)[C@@H]1CO1.[H][H]   31.6   -23.0
cyclopentadiene → Cl[Si@@H]([C@@H]1C=CCC1)[C@H]1CO1   23.8   -28.6